Computed activation energies (electronic energies, gas phase; closed-shell steps only)

reaction, barrier (kcal/mol)
C/C=C1\N=CCN1C#N>>C/C=C1\[N-]CC=[N+]1C#N,62.9 ± 0.6
C/C=C1\N=CCN1C#N>>CCc1nccn1C#N,71.9 ± 0.6
C/C=C1\N=CCN1C#N>>C=CC1=NCC=N1.[C-]#[NH+],73.3 ± 0.8
C/C=C1\N=CCN1C#N>>C=CC1=NCCN1C#N,89.8 ± 0.7
C1NNOOO1>>O=NNCOO,6.5 ± 2.1
CC[C@@]1(C)N[C@@H](N)[C@@H]1C#N>>CCC(C)=N.N#C/C=C/N,50.7 ± 0.7
CC[C@@]1(C)N[C@@H](N)[C@@H]1C#N>>CC/C(C)=C/C#N.N=CN,51.8 ± 0.7